Computed reactions, easiest found (gas phase, no zero-point energy; reactants and products apart)

reaction, barrier, reaction energy (eV)
CC1(S)NC2=C1CC2>>C/C(S)=C1/CCC1=N,0.80 ± 0.02,-2.51 ± 0.03
CC1(S)NC2=C1CC2>>C/C(S)=C1\CCC1=N,0.94 ± 0.02,-2.60 ± 0.02
CC1(S)NC2=C1CC2>>CC(=S)C1=C(N)CC1,1.19 ± 0.03,-2.90 ± 0.02
CC1(S)NC2=C1CC2>>CC(=S)C1CCC1=N,1.50 ± 0.02,-2.43 ± 0.02
NCC(=O)C(=O)Cl>>NCC(=O)Cl.[C-]#[O+],1.11 ± 0.02,-0.16 ± 0.02
NCC(=O)C(=O)Cl>>Cl.O=C1CNC1=O,1.12 ± 0.02,0.54 ± 0.02
NCC(=O)C(=O)Cl>>O=C1CNC1(O)Cl,2.30 ± 0.02,0.69 ± 0.02
NCC(=O)C(=O)Cl>>O=C(Cl)C1(O)CN1,2.60 ± 0.02,0.71 ± 0.02
C=NC1=C(Br)C1.CC(S)/C=C\F>>C[C@@H](S)[C@H]1[C@@H](F)CN=C2C[C@]21Br,1.14 ± 0.04,-2.05 ± 0.04
C=NC1=C(Br)C1.CC(S)/C=C\F>>C=N[C@@]12C[C@]1(Br)[C@H](F)[C@H]2[C@@H](C)S,1.30 ± 0.09,-2.17 ± 0.04
C=NC1=C(Br)C1.CC(S)/C=C\F>>C/C(S)=C\C(F)CNC1=C(Br)C1,1.44 ± 0.04,-1.19 ± 0.04
OBC1=CC1CO>>C=C/C=C(/O)BO,1.22 ± 0.02,-1.64 ± 0.02
OBC1=CC1CO>>O/B=C/C=C\CO,1.47 ± 0.09,-0.28 ± 0.02
OBC1=CC1CO>>C=O.OBC1=CC1,2.09 ± 0.02,0.85 ± 0.02
OBC1=CC1CO>>C=O.OBC1C=C1,2.15 ± 0.02,1.11 ± 0.02
OBC1=CC1CO>>OB[C@@H]1[C@H]2CO[C@@H]12,2.55 ± 0.02,-0.22 ± 0.02
OBC1=CC1CO>>C=C/C(BO)=C\O,2.86 ± 0.02,-1.68 ± 0.02
CP/C(CF)=N/N>>C=C(N=N)PC.F,1.58 ± 0.02,0.74 ± 0.02
CP/C(CF)=N/N>>C/P=C(\CF)NN,1.95 ± 0.02,0.17 ± 0.02
CP/C(CF)=N/N>>CP/C(=C\F)[N-][NH3+],2.15 ± 0.02,1.85 ± 0.02
CP/C(CF)=N/N>>CP1C(CF)N1N,2.31 ± 0.09,0.36 ± 0.02
CP/C(CF)=N/N>>CPN(N)[C]CF,2.42 ± 0.02,1.59 ± 0.02
CC(=O)C(=O)/C(O)=C\S>>CC(=O)/C(O)=C(\O)C=S,0.18 ± 0.03,-0.23 ± 0.03
CC(=O)C(=O)/C(O)=C\S>>CC([O-])C(=O)C(=O)C=[SH+],3.42 ± 0.09,2.92 ± 0.09
CC(C)=NS.NC1=C(O)C1Cl>>CC(C)(NS)[C@@]1(O)C(=N)[C@H]1Cl,1.25 ± 0.03,-0.77 ± 0.04
CCCC(S)/C=C\N>>CCC/C=C/C=N.S,1.37 ± 0.02,0.76 ± 0.02
CCCC(S)/C=C\N>>CCC/C=C\C=N.S,1.68 ± 0.02,0.83 ± 0.02
CCCC(S)/C=C\N>>CCCC(S)CC=N,1.69 ± 0.02,-0.02 ± 0.02
CCCC(S)/C=C\N>>CCC[C@@H]1S[C@H]1CN,2.58 ± 0.02,-0.01 ± 0.02
CCCC(S)/C=C\N>>C=CC.NC/C=C/S,2.97 ± 0.02,1.33 ± 0.02